Easiest calculated reactions found for COCCO, by partner (gas phase, electronic energies; reactants and products apart; closed-shell steps only; machine-learned potential, ±2 kJ/mol)

silane: COCCO[SiH3].[H][H], barrier 167 kJ/mol, ΔE -68 kJ/mol
formonitrile oxide: OCCOC/C=N\O, barrier 229 kJ/mol, ΔE -137 kJ/mol
phosphine: COCCOP.[H][H], barrier 294 kJ/mol, ΔE 32 kJ/mol
nitrone: COCCOCN(C)O, barrier 109 kJ/mol, ΔE -58 kJ/mol
hydrogen cyanide: COCCOC=N, barrier 220 kJ/mol, ΔE -49 kJ/mol
2-methoxybutadiene: C=C(CCOCCOC)OC, barrier 239 kJ/mol, ΔE -42 kJ/mol
methylenetrimethylphosphorane: COCCOP(C)(C)(C)C, barrier 2 kJ/mol, ΔE -84 kJ/mol
N,N-dimethylvinylamine: COCCOC(C)N(C)C, barrier 148 kJ/mol, ΔE -62 kJ/mol
hydrogen bromide: CO.OCCBr, barrier 201 kJ/mol, ΔE -17 kJ/mol
hydrogen chloride: COCCCl.O, barrier 236 kJ/mol, ΔE -21 kJ/mol